Computed reactions and barriers (gas phase, electronic energies; relative to the pair in contact; products in contact; ±0.8 kcal/mol)

reactant: C/C=C/c1ccc(Cl)c[cH:1]1.[OH-:2]
product: C/C=C/c1ccc(Cl)c[c-:1]1.[OH2:2]
bonds: broken C1-H3; formed H3-O2
reaction energy: 5.9 kcal/mol
barrier: 7.2 kcal/mol

reactant: C/[CH:1]=C/c1ccc(Cl)cc1.[OH-:2]
product: C/[C-:1]=C/c1ccc(Cl)cc1.[OH2:2]
bonds: broken C1-H3; formed H3-O2
reaction energy: 7.9 kcal/mol
barrier: 9.2 kcal/mol

reactant: C/C=C/c1ccc(Cl)[cH:1]c1.[OH-:2]
product: C/C=C/c1ccc(Cl)[c-:1]c1.[OH2:2]
bonds: broken C1-H3; formed H3-O2
reaction energy: 4.5 kcal/mol
barrier: 9.2 kcal/mol

reactant: C/C=[CH:1]/c1ccc(Cl)cc1.[OH-:2]
product: C/C=[C-:1]/c1ccc(Cl)cc1.[OH2:2]
bonds: broken C1-H3; formed H3-O2
reaction energy: 6.5 kcal/mol
barrier: 10.3 kcal/mol

reactant: Clc1ccc(/C=C/[CH3:1])cc1.[OH-:2]
product: Clc1ccc([CH-]C=[CH2:1])cc1.[OH2:2]
bonds: broken C1-H3; formed H3-O2
reaction energy: -7.3 kcal/mol
barrier: 10.5 kcal/mol

reactant: C/C=[CH:1]/c1ccc(Cl)cc1.[OH-:2]
product: C[CH-][CH:1](c1ccc(Cl)cc1)[OH:2]
bonds: formed C1-O2
reaction energy: 18.3 kcal/mol
barrier: 21.9 kcal/mol

---

reactant: CC(c1ccc(C)cc1)=[CH2:1].[OH-:2]
product: CC(c1ccc(C)cc1)=[CH-:1].[OH2:2]
bonds: broken C1-H3; formed H3-O2
reaction energy: 7.3 kcal/mol
barrier: 8.5 kcal/mol